Easiest computed reactions found for COCCC(=O)OC(C)=O, by partner (gas phase, no zero-point energy; reactants and products apart; from a machine-learned potential)

| partner | products | barrier (eV) | reaction energy (eV) |
|---|---|---|---|
| boron trifluoride | COCCC1(F)OC(C)=[O+][B-](F)(F)O1 | 0.98 ± 0.04 | -0.22 ± 0.04 |
| methanol | COC(C)=O.COCCC(=O)O | 1.19 ± 0.02 | -0.69 ± 0.02 |
| hydrogen cyanide | COCCC(=O)/N=C\OC(C)=O | 1.65 ± 0.04 | -0.30 ± 0.04 |
| hydrogen fluoride | COCCC(=O)OC(C)(O)F | 1.39 ± 0.03 | -0.36 ± 0.03 |
| formonitrile oxide | COCCC1(OC(C)=O)OC=NO1 | 0.74 ± 0.04 | -1.37 ± 0.04 |
| methylamine | CNC(C)(O)OC(=O)CCOC | 1.16 ± 0.04 | -0.54 ± 0.04 |
| phosphaethene | COC/C=C(\OPC)OC(C)=O | 1.23 ± 0.04 | -0.66 ± 0.04 |
| hydrogen sulfide | CC(=O)O.COCCC(=O)S | 1.11 ± 0.03 | -0.22 ± 0.03 |